Computed activation energies (gas phase, no zero-point energy; relative to separate molecules; closed-shell steps only; ±0.6 kcal/mol)

C=NCC[C:1](C)=[O:2].[OH2:3] → C=NCC[C:1](C)([OH:2])[OH:3] (addition): broken O3-H4; formed C1-O3, O2-H4; barrier 39.0 kcal/mol

CC(=O)CC[N:2]=[CH2:1].[OH2:3] → CC(=O)CC[NH:2][CH2:1][OH:3] (addition): broken O3-H4; formed C1-O3, N2-H4; barrier 42.4 kcal/mol

C=NCC[C:1](=O)[CH3:2].[OH2:3] → C=NCC[C:1](=O)[OH:3].[CH4:2] (exchange): broken C1-C2, O3-H4; formed C1-O3, C2-H4; barrier 71.2 kcal/mol

* * *

C#CCCCCP(C)([CH3:1])=[O:2] → C#CCCCCP(C)(=[CH2:1])[OH:2] ([1,3] hydrogen shift): broken C1-H3; formed O2-H3; barrier 57.5 kcal/mol

C#CCC[CH2:1]C[P:2](C)(C)=[O:3] → C#CCC[CH:1]1C[P:2]1(C)(C)[OH:3] (rearrangement): broken C1-H4; formed C1-P2, O3-H4; barrier 68.0 kcal/mol

CP(C)([CH2:1]CCC[C:3]#[CH:4])=[O:2] → CP1(C)=[CH:1]CCC[C:3](=[CH2:4])[O:2]1 (rearrangement): broken C1-H5; formed O2-C3, C4-H5; barrier 88.0 kcal/mol

* * *

N#CCCC[CH2:1][O:2][N:3]=O → N#CCCC[CH:1]=[O:2].O=[NH:3] (fragmentation): broken C1-H4, O2-N3; formed N3-H4; barrier 41.0 kcal/mol

N#C[CH2:1]CCC[O:2][N:3]=O → N#C[CH:1](CCC[OH:2])[N:3]=O (rearrangement): broken C1-H4, O2-N3; formed C1-N3, O2-H4; barrier 56.7 kcal/mol

N#CCC[CH2:2][CH2:1][O:3]N=[O:4] → N#CCC[CH:2]=[CH2:1].N(=[O:3])[OH:4] (fragmentation): broken C1-O3, C2-H5; formed O4-H5; barrier 59.0 kcal/mol

N#CC[CH2:1]CC[O:2][N:3]=O → N#CC[CH:1](CC[OH:2])[N:3]=O (rearrangement): broken C1-H4, O2-N3; formed C1-N3, O2-H4; barrier 68.0 kcal/mol

O=NOC[CH2:1][CH2:2][CH2:3]C#[N:4] → C(=[CH2:3])=[NH:4].O=NOC[CH:1]=[CH2:2] (fragmentation): broken C1-H5, C2-C3; formed N4-H5; barrier 72.8 kcal/mol

O=NOCCC[CH2:1]C#[N:2] → O=NOCCC[CH:1]=C=[NH:2] (rearrangement): broken C1-H3; formed N2-H3; barrier 95.1 kcal/mol